Lowest calculated barriers found (gas phase, no zero-point energy; relative to separate molecules; products apart, ions in contact; closed-shell steps only)

product, barrier, reaction energy (kcal/mol)

CSCC#CSCN
C=N.CSCC=C=S	30.9 ± 0.6	11.9 ± 0.6
C=C=CSCN.C=S	45.0 ± 0.6	27.0 ± 0.6
C=C=C(SC)SCN	57.2 ± 0.6	2.1 ± 0.6  ([1,3] shift of a group)


N/C=C(/O)C(F)=C=S
OC1=C[NH2+]C([S-])=C1F	3.9 ± 0.6	-5.5 ± 0.6  (ring closure (ring of 5))
N=C/C(O)=C(/F)C=S	20.5 ± 2.1	-20.6 ± 0.6  ([1,5] hydrogen shift)
NC1C(=S)C(F)=C1O	24.4 ± 0.6	-11.1 ± 0.6  (ring closure (ring of 4))
F.N=CC(O)=C=C=S	33.5 ± 2.1	-1.6 ± 0.6  (loss of hydrogen fluoride)
[NH-]/C=C(/O)C(F)C#[S+]	48.0 ± 0.6	24.9 ± 2.1  ([1,4] hydrogen shift)


C=NC(C=N)(CO)COC
C=N/C(=C\N)COC.C=O	34.0 ± 0.7	16.1 ± 0.7  (loss of formaldehyde)
COCC1NCN=C1CO	48.5 ± 0.7	-15.7 ± 0.7
C/N=C(\C=N)COC.C=O	52.3 ± 0.7	21.6 ± 0.7  (loss of formaldehyde)
COCC1(C=N)COCN1	60.0 ± 0.7	-7.3 ± 0.7
C=NC(C=N)COC.C=O	98.6 ± 0.7	22.4 ± 0.7  (loss of formaldehyde)


C1COSC1.FC1C=N1
F/C=N/CC1CCSO1	56.9 ± 2.1	-47.9 ± 0.6


CC1=CCC=C1N=O
CC1=C(N=O)CC=C1	26.9 ± 0.6	-4.7 ± 0.6  ([1,5] hydrogen shift)
CC1=C(N=O)C=CC1	30.4 ± 0.6	-2.0 ± 0.6  ([1,5] hydrogen shift)


C=NS/C(=C/N)NC(N)(O)S
C=NS/C(=C/N)NC(N)=O.S	11.6 ± 0.8	-11.2 ± 0.8  (loss of hydrogen sulfide)
C=NSC(=C/N)/N=C(/N)O.S	18.3 ± 0.8	-2.5 ± 0.8  (loss of hydrogen sulfide)
C=NSC(=C/N)/[NH+]=C(/N)O.[SH-]	26.2 ± 0.8	4.4 ± 0.8  (dissociation)
C=NS/C(N)=C/N.NC(=O)S	35.8 ± 0.8	-2.9 ± 0.8
C=NS/C(=C/N)NC(=O)S.N	37.2 ± 0.8	-6.5 ± 0.8  (loss of ammonia)
C=NS/C(=C/N)NC(N)=S.O	38.9 ± 0.8	-9.5 ± 0.8  (loss of water)


C[C@@]1(O)CCC[C@H]1ON
CC(=O)CCCC=O.N	50.1 ± 2.1	-28.3 ± 0.6  (loss of ammonia)
CC1=CCCC1ON.O	69.5 ± 0.6	13.5 ± 0.6  (loss of water)
C=C1CCCC1ON.O	71.5 ± 0.6	17.9 ± 0.6  (loss of water)
CCCC(ON)C(C)=O	88.7 ± 0.6	4.4 ± 0.6
C.NOC1CCCC1=O	91.2 ± 0.6	10.2 ± 0.6  (loss of methane)


C1=NPNCS1
C=[NH+]P/N=C\[S-]	34.3 ± 0.4	30.8 ± 0.4  (ring opening)
C=NPNC=S	56.6 ± 0.4	12.3 ± 0.4
N=CSCN=P	87.4 ± 0.4	34.3 ± 0.4


C/C=C(/S)C1=NOC1
C=C(N=O)/C(S)=C\C	37.8 ± 0.6	4.9 ± 0.6  (ring opening)
C/C=C(/S)C#N.C=O	40.3 ± 2.1	-31.6 ± 0.6  (retro-[2+2] cycloaddition)
CCC(=S)C1=NOC1	56.2 ± 0.6	-4.1 ± 0.6  ([1,3] hydrogen shift)


NN1CC1C#CCl
N=NCC=C=CCl	24.9 ± 0.5	-22.1 ± 0.5
[NH3+]N1CC1=C=[C-]Cl	59.7 ± 0.5	58.2 ± 0.5  ([1,3] hydrogen shift)
[NH3+]N1[CH-]C1C#CCl	62.9 ± 0.5	61.2 ± 0.5  ([1,3] hydrogen shift)


C=N/C(=C/O)C(C)N
C[C@@H](N)C1=NC[C@H]1O	33.1 ± 0.6	0.7 ± 0.6  (ring closure (ring of 4))
CC1NCN/C1=C/O	51.7 ± 0.6	-8.5 ± 0.6
C.C=N/C(C=O)=C\N	53.1 ± 0.6	-0.2 ± 0.6  (loss of methane)


CC/C=C(\C)Br.CN1C/C1=C/Br
C=C(Br)[C@@H](CC)[C@@H](Br)[C@H]1CN1C	39.5 ± 0.8	-32.3 ± 0.8  (addition)